Partners for COS(C)(=O)=O: lowest computed barriers found (gas phase, electronic energies; relative to separate molecules; products apart, ions in contact; closed-shell steps only; ±3 kJ/mol)

| partner | products | barrier (kJ/mol) | reaction energy (kJ/mol) |
|---|---|---|---|
| formaldehyde oxide | COS1(C)(=O)OCOO1 | 35 | -29 |
| methylenetrimethylphosphorane | C=S(=O)([O-])OC.C[P+](C)(C)C | 49 | 26 |
| dimethylborane | CO[SH](C)(=O)OB(C)C | 100 | 33 |
| formonitrile oxide | COS1(C)(=O)OC=NO1 | 145 | 20 |
| hydrogen fluoride | COS(C)(=O)(O)F | 153 | 151 |
| N,N-dimethylvinylamine | C=S(=O)([O-])OC.CC=[N+](C)C | 158 | 154 |
| phosphaethene | C=S(=O)(OC)OPC | 167 | 57 |
| hydroxylamine | COS(C)(=O)(O)ON | 175 | 152 |
| silane | CO[SH](C)(=O)O[SiH3] | 177 | 108 |
| hydrogen peroxide | COS(C)(=O)(O)OO | 178 | 157 |
| formic acid | COS1(C)(=O)OC(O)O1 | 182 | 175 |
| water | COS(C)(=O)(O)O | 184 | 159 |
| vinyl alcohol | COS(C)(=O)(O)CC=O | 187 | 166 |
| hydrogen bromide | CO.CS(=O)(=O)Br | 199 | 34 |
| dimethylamine | CS(=O)(=O)[O-].C[NH+](C)C | 204 | -117 |
| performic acid | C=S(=O)(OC)OC(O)OO | 212 | 197 |
| boron trifluoride | CF.CS(=O)(=O)OB(F)F | 214 | 66 |
| methylamine | CNS(C)(=O)(O)OC | 218 | 154 |
| cyclopentadiene | COS(=O)(=O)CC1C=CCC1 | 219 | -79 |
| hydrogen cyanide | COS(C)(=O)(O)C#N | 222 | 205 |
| methyl vinyl ether | C=S(=O)(OC)OC(C)OC | 228 | 111 |
| methyl azide | COS1(C)(=O)ON=NN1C | 235 | 232 |
| 1-methoxybutadiene | C=S(=O)(OC)OC(C)/C=C/OC | 238 | 147 |
| isoprene | C=CC(C)(C)OS(=C)(=O)OC | 243 | 153 |
| nitric acid | CO[N+](=O)[O-].CS(=O)(=O)O | 251 | -7 |
| ammonia | COS(C)(N)(=O)O | 255 | 228 |
| phosphine | COS(C)(=O)(O)P | 257 | 207 |
| acetic acid | COS(C)(=O)(O)OC(C)=O | 264 | 235 |
| trimethylamine | CN(C)CS(C)(=O)=O.CO | 394 | 24 |
| trimethylphosphine | CO.CP(C)CS(C)(=O)=O | 395 | 24 |